Calculated reactions (gas phase, no zero-point energy; closed-shell steps only; from a machine-learned potential)

CC1(OP)CCC1
* C=C1CCC1.OP, barrier 257 ± 2 kJ/mol
* CC1CCC1.O=P, barrier 277 ± 9 kJ/mol
* C=C.C=C(C)OP, barrier 292 ± 9 kJ/mol
* CC(=O)CCCP, barrier 339 ± 2 kJ/mol
* C[C@@]12C[C@@H](C1)PO2.[H][H], barrier 384 ± 2 kJ/mol
* C=CCC(C)(O)P, barrier 453 ± 9 kJ/mol

* * *

C[C@H]1C[C@H](C=O)C1=O
* CC(=C=O)C/C=C\O, barrier 181 ± 1 kJ/mol
* C=CC.O=C=CC=O, barrier 198 ± 1 kJ/mol
* C=CC=O.CC=C=O, barrier 205 ± 1 kJ/mol
* C[C@@]1(C=O)C[C@@H]1C=O, barrier 297 ± 1 kJ/mol
* CC1CC(C=O)=C1O, barrier 312 ± 1 kJ/mol
* CC1CC1(C=O)C=O, barrier 321 ± 1 kJ/mol
* CC1=C(O)C(C=O)C1, barrier 334 ± 1 kJ/mol